Computed reactions, easiest found (gas phase, electronic energies; reactants and products apart; closed-shell steps only)

reaction, reaction energy, barrier (eV)
C=C1CONC(C)(CO)O1>>CC(=O)CO/N=C(\C)CO  -0.45 ± 0.03  1.92 ± 0.03
C=C1CONC(C)(CO)O1>>C=C(CO)NOCC(C)=O  0.20 ± 0.03  2.20 ± 0.03
C=C1CONC(C)(CO)O1>>C=C(C)OC(C)(CO)N=O  0.75 ± 0.03  2.44 ± 0.03
C=C1CONC(C)(CO)O1>>C=C(CO)OC(C)=N.C=O  -0.56 ± 0.03  2.73 ± 0.03
C=C1CONC(C)(CO)O1>>C=C1COC(CO)(NC)O1  -1.34 ± 0.03  3.38 ± 0.03
C=C1CONC(C)(CO)O1>>C[C@@]12COC[C@H](CON1)O2  2.23 ± 0.03  4.32 ± 0.03
C#CC1(C)OCNCO1>>C=C=C(C)OCNC=O  -0.48 ± 0.03  2.11 ± 0.03
C#CC1(C)OCNCO1>>C=C1N2COC1(C)OC2  -0.62 ± 0.03  2.79 ± 0.03
C#CC1(C)OCNCO1>>CC1=C=COCNCO1  0.42 ± 0.03  3.02 ± 0.03
C#CC1(C)OCNCO1>>CC=C=C1OCNCO1  0.23 ± 0.03  3.68 ± 0.09
C#CC1(C)OCNCO1>>C=C1CC12OCNCO2  0.41 ± 0.03  4.70 ± 0.03
CCC(=O)F.NO>>CCC(=O)[NH2+][O-].F  1.15 ± 0.02  0.69 ± 0.02
CCC(=O)F.NO>>CCC(=O)NO.F  -0.28 ± 0.02  1.19 ± 0.02
CCC(=O)F.NO>>CCC(=O)ON.F  -0.32 ± 0.02  1.20 ± 0.02
CCC(=O)F.NO>>CCC(O)(F)NO  -0.35 ± 0.02  1.33 ± 0.02
CCC(=O)F.NO>>CCC(O)(F)ON  -0.44 ± 0.02  1.77 ± 0.02
CNCOC(C)(O)F>>CNCOC(C)=O.F  -0.27 ± 0.02  1.23 ± 0.02
CNCOC(C)(O)F>>CC(=O)F.CNCO  0.19 ± 0.02  1.82 ± 0.02
CNCOC(C)(O)F>>C.CNCOC(=O)F  -0.12 ± 0.02  3.67 ± 0.02